Computed reactions and their energies (gas phase, no zero-point energy; reactants and products apart; closed-shell steps only; machine-learned potential, ±0.02 eV)

**CC1(C(F)C#N)CC1**

| product | reaction energy (eV) | kind |
|---|---|---|
| C/C=C(/C)C(F)C#N | -0.21 |  |
| CC/C(C)=C(\F)C#N | -0.40 |  |
| C=C1CC1.N=C=CF | 3.11 |  |
| FC1[C]NCC12CC2 | 1.71 |  |
| N=C1CC2(CC2)C1F | 0.93 |  |

* * *

**O=C1NCN1O**

| product | reaction energy (eV) | kind |
|---|---|---|
| C=[NH+]/C([O-])=N/O | 0.94 | ring opening |
| O=C1NC[NH+]1[O-] | 1.15 | [1,2] hydrogen shift |
| OC1=NCN1O | 0.79 | [1,3] hydrogen shift |

* * *

**CNC(OC)C(=O)OC**

| product | reaction energy (eV) | kind |
|---|---|---|
| C/N=C\C(=O)OC.CO | 0.74 | loss of methanol |
| C=O.CN/C=C(/O)OC | 1.76 | loss of formaldehyde |
| C=O.CN/C=C(\O)OC | 1.58 | loss of formaldehyde |
| CNC(=C=O)OC.CO | 2.26 | loss of methanol |

* * *

**C=N[C@@]1(ON)COBN2C[C@H]21**

| product | reaction energy (eV) | kind |
|---|---|---|
| B1OC[C@]2(NCNO2)[C@@H]2CN12 | -0.61 |  |

* * *

**CC1(F)CCNNC1**

| product | reaction energy (eV) | kind |
|---|---|---|
| CC1=CCNNC1.F | 0.72 | loss of hydrogen fluoride |
| CC1=CNNCC1.F | 0.53 | loss of hydrogen fluoride |
| C=C1CCNNC1.F | 0.81 | loss of hydrogen fluoride |
| CC1(F)[CH-]N[NH2+]CC1 | 2.78 | hydrogen shift |
| C=CC(C)(F)CNN | 0.79 |  |
| C[C@@H]1CNNC[C@@H]1F | 0.13 |  |
| C=NNCC(C)(C)F | 0.45 |  |

* * *

**C=CCN=C=S.FB(F)F**

| product | reaction energy (eV) | kind |
|---|---|---|
| C=CCN(B(F)F)C(F)=S | 0.39 |  |
| C=CC/N=C(\F)SB(F)F | 1.20 |  |
| FCC(CN=C=S)B(F)F | 0.81 |  |
| F[B-](F)(F)/[S+]=C1\CCC=N1 | -0.53 |  |

* * *

**CNCCCN.N#CNN=C=O**

| product | reaction energy (eV) | kind |
|---|---|---|
| CNCCCN.N=C=NN=C=O | 0.04 | hydrogen shift, carried by another molecule |

* * *

**C/C(F)=C\SS**

| product | reaction energy (eV) | kind |
|---|---|---|
| CC(F)(S)C=S | 0.28 | [1,3] shift of a group |
| C=C(F)C=S.S | 1.06 | loss of hydrogen sulfide |
| CC1(F)CS1=S | 0.61 |  |
| CC(F)C=S=S | 0.34 | [1,4] hydrogen shift |
| CC#CSS.F | 1.18 | loss of hydrogen fluoride |
| C=C=CSS.F | 1.23 | loss of hydrogen fluoride |
| CC(F)=C=S.S | 1.50 | loss of hydrogen sulfide |